Calculated start, saddle point and product (electronic energies, gas phase; machine-learned potential, ±0.8 kcal/mol)

O=NC1(F)C(=O)N=CC=C1Cl → O=C=NC1C=C(Cl)C(F)=NO1 ([3,3] sigmatropic shift)

13
reactant, positions in Å
O -0.874 -0.363 2.052
N 0.279 -0.621 1.981
C 0.960 -0.270 0.587
F 2.270 -0.327 0.864
C 0.539 -1.401 -0.360
O 1.274 -2.326 -0.563
N -0.754 -1.317 -0.913
C -1.277 -0.144 -0.982
C -0.658 1.109 -0.554
C 0.488 1.055 0.136
Cl 1.316 2.431 0.713
H -2.265 -0.079 -1.424
H -1.127 2.049 -0.802

13
transition state, 21.5 kcal/mol above the reactant
O -1.208 -0.479 1.394
N -0.013 -0.640 1.706
C 0.917 -0.213 0.760
F 2.161 -0.373 1.194
C 0.608 -1.388 -0.600
O 1.564 -2.030 -0.859
N -0.659 -1.275 -0.928
C -1.308 -0.185 -0.507
C -0.634 1.118 -0.441
C 0.590 1.065 0.101
Cl 1.648 2.385 0.306
H -2.384 -0.215 -0.613
H -1.110 2.024 -0.779

13
product, -23.4 kcal/mol relative to the reactant
O -1.171 -0.662 1.154
N 0.106 -0.734 1.716
C 0.920 0.160 1.311
F 2.123 0.147 1.851
C 0.278 -1.777 -1.242
O 1.257 -2.367 -1.461
N -0.803 -1.240 -1.123
C -1.243 -0.225 -0.191
C -0.483 1.051 -0.387
C 0.622 1.204 0.345
Cl 1.671 2.551 0.233
H -2.308 -0.085 -0.350
H -0.802 1.772 -1.123

Bond lengths, start to saddle to product (Å; atoms in order): C3–C5 1.53, 1.82, 3.27; O1–C8 3.07, 1.93, 1.42


C/C(=C\O)C1(O)CN1 → C/C(=C\O)C(=O)CN

17
reactant, positions in Å
C 1.588 0.794 -0.593
C 0.555 -0.105 0.009
C 0.730 -1.414 0.181
O 1.870 -2.049 -0.235
C -0.698 0.546 0.471
O -0.442 1.479 1.482
C -1.809 0.808 -0.469
N -1.942 -0.174 0.642
H 1.191 1.295 -1.477
H 1.866 1.569 0.121
H 2.477 0.236 -0.875
H -0.010 -2.039 0.665
H 1.823 -2.971 0.013
H -1.206 1.455 2.064
H -1.732 0.421 -1.476
H -2.398 1.705 -0.341
H -1.879 -1.115 0.275

17
transition state, 41.8 kcal/mol above the reactant
C 1.688 0.847 -0.637
C 0.642 -0.035 -0.031
C 0.778 -1.349 0.127
O 1.891 -2.013 -0.316
C -0.568 0.672 0.453
O -0.527 1.477 1.521
C -1.780 0.829 -0.387
N -1.904 -0.070 0.798
H 1.303 1.347 -1.528
H 1.970 1.620 0.077
H 2.568 0.273 -0.912
H 0.026 -1.954 0.617
H 1.849 -2.924 -0.024
H -1.646 0.715 1.703
H -1.830 0.301 -1.331
H -2.344 1.747 -0.313
H -2.132 -1.043 0.640

17
product, -25.0 kcal/mol relative to the reactant
C 2.128 0.902 -0.101
C 0.797 0.215 -0.143
C 0.658 -1.102 -0.360
O 1.735 -1.898 -0.581
C -0.395 1.054 0.048
O -0.271 2.252 0.248
C -1.806 0.478 -0.045
N -2.040 -0.600 0.920
H 2.206 1.630 -0.908
H 2.237 1.454 0.830
H 2.936 0.183 -0.192
H -0.308 -1.584 -0.336
H 1.441 -2.803 -0.671
H -1.909 -0.250 1.861
H -1.949 0.071 -1.048
H -2.471 1.335 0.072
H -3.005 -0.900 0.861

Bond lengths, start to saddle to product (Å; atoms in order): C5–N8 1.45, 1.57, 2.49; O6–H14 0.96, 1.37, 3.40; N8–H14 2.28, 1.23, 1.01


C=CC1=N[SiH2]CSC(C)(F)O1 → C=CC(=O)N[SiH2]CSC(=C)F

21
reactant, positions in Å
C 2.597 -0.314 1.849
C 1.523 -1.072 1.615
C 0.557 -0.803 0.544
N -0.488 -1.487 0.387
Si -1.610 -1.402 -0.927
C -0.948 -0.424 -2.379
S -0.688 1.344 -2.100
C 0.143 1.353 -0.468
C -0.788 1.637 0.688
F 1.017 2.410 -0.538
O 0.964 0.234 -0.286
H 3.275 -0.555 2.654
H 2.812 0.550 1.238
H 1.294 -1.942 2.213
H -2.863 -0.799 -0.436
H -1.856 -2.785 -1.371
H -1.692 -0.462 -3.179
H -0.032 -0.874 -2.762
H -0.215 1.652 1.616
H -1.585 0.904 0.761
H -1.232 2.614 0.520

21
transition state, 51.7 kcal/mol above the reactant
C 2.880 -0.868 1.854
C 1.633 -1.295 1.653
C 0.841 -0.847 0.472
N -0.494 -1.098 0.541
Si -1.515 -1.130 -0.820
C -1.083 0.011 -2.302
S -0.298 1.631 -2.164
C -0.236 2.008 -0.517
C -1.036 1.573 0.554
F 0.687 2.910 -0.265
O 1.375 -0.177 -0.425
H 3.449 -1.174 2.720
H 3.339 -0.196 1.141
H 1.132 -1.957 2.346
H -2.866 -0.728 -0.378
H -1.607 -2.452 -1.472
H -1.972 0.139 -2.920
H -0.344 -0.540 -2.885
H -0.837 2.113 1.473
H -0.774 0.370 0.732
H -2.088 1.485 0.300

21
product, -3.9 kcal/mol relative to the reactant
C 3.596 -1.227 0.781
C 2.320 -1.145 1.152
C 1.235 -1.223 0.143
N -0.048 -1.130 0.603
Si -1.310 -1.070 -0.598
C -1.048 0.384 -1.770
S -0.048 1.734 -1.110
C -1.093 2.352 0.142
C -2.377 2.126 0.399
F -0.394 3.194 0.926
O 1.435 -1.360 -1.056
H 4.397 -1.166 1.501
H 3.841 -1.357 -0.264
H 2.039 -1.014 2.188
H -2.559 -0.942 0.173
H -1.356 -2.311 -1.384
H -1.985 0.773 -2.172
H -0.457 0.023 -2.611
H -2.841 2.606 1.248
H -0.193 -0.955 1.583
H -2.968 1.491 -0.237

Bond lengths, start to saddle to product (Å; atoms in order): C8–O11 1.40, 2.72, 4.65; C9–H20 1.09, 1.24, 3.96; N4–H20 2.66, 1.51, 1.01